[1,3] shift of a group, calculated (gas phase, no zero-point energy; closed-shell steps only)

barrier in eV
CSC#CCO | CC(=C=S)CO | 2.76 ± 0.09
O=C(F)C1(Br)C=CCCO1 | O=C(F)C1=CC(Br)CCO1 | 1.59 ± 0.09
COC(C)C#CC(C)=O | COC(C)C(C)=C=C=O | 3.69 ± 0.02
C/C=C(/C[SiH3])C(N)S | CC(S)/C(=C\N)C[SiH3] | 1.74 ± 0.02
NC1C=C(F)NCN1 | NC1(F)C=CNCN1 | 2.76 ± 0.02
C=C=C1ONPN1F | C=C(F)C1=NPNO1 | 1.54 ± 0.09